[R]NC(C)=O with ammonia (addition): calculated barriers for 5 substituents R (gas phase, electronic energies; relative to separate molecules; closed-shell steps only; lowest routes found; from a machine-learned potential, ±0.02 eV)

R = fluoromethyl: CC(=O)NCF.N → CC(N)(O)NCF

barrier, eV
CC(N)=O.N → CC(N)(N)O: 1.88
CC(=O)NO.N → CC(N)(O)NO: 1.75
CC(=O)NCN.N → CC(N)(O)NCN: 1.95
CC(=O)NCO.N → CC(N)(O)NCO: 1.80
CC(=O)NCF.N → CC(N)(O)NCF: 1.86